Lowest calculated barriers found (electronic energies, gas phase; relative to separate molecules; products apart, ions in contact; closed-shell steps only)

N/C(F)=C/S

| product | reaction energy (kcal/mol) | barrier (kcal/mol) | kind |
|---|---|---|---|
| F.[NH2+]=C=C[S-] | 39.2 ± 0.4 | 40.8 ± 0.3 | loss of hydrogen fluoride |
| NC(F)[C]S | 44.6 ± 0.3 | 60.4 ± 0.3 | [1,2] hydrogen shift |
| N=C(F)C=S.[H][H] | 27.8 ± 0.4 | 83.5 ± 0.4 | loss of hydrogen |

CCO[C@@](O)(Br)[C@H](CC)SC

| product | reaction energy (kcal/mol) | barrier (kcal/mol) | kind |
|---|---|---|---|
| CCC(SC)C(=O)Br.CCO | 9.4 ± 0.8 | 45.0 ± 0.8 | loss of ethanol |
| CCO[C@](O)(CC)[C@@H](Br)SC | 5.2 ± 0.8 | 65.3 ± 0.9 |  |
| CC/C(SC)=C(/O)Br.CCO | 24.4 ± 0.8 | 72.3 ± 0.8 | loss of ethanol |

O=C1CC(O)(Cl)CN1

| product | reaction energy (kcal/mol) | barrier (kcal/mol) | kind |
|---|---|---|---|
| Cl.O=C1CNC(=O)C1 | 7.6 ± 0.6 | 37.3 ± 0.6 | loss of hydrogen chloride |
| OC1=NCC(O)(Cl)C1 | 11.2 ± 0.6 | 51.9 ± 0.6 | [1,3] hydrogen shift |
| C=C(O)NCC(=O)Cl | 24.7 ± 0.6 | 60.2 ± 0.6 |  |
| CC(=O)NCC(=O)Cl | -0.9 ± 0.6 | 86.3 ± 0.6 |  |
| CNC(=O)CC(=O)Cl | 0.8 ± 0.6 | 87.0 ± 0.6 |  |
| CC(O)(Cl)CN=C=O | 6.8 ± 0.6 | 103.3 ± 0.6 |  |
| C=NC(=O)CC(O)Cl | 24.0 ± 0.6 | 119.3 ± 0.6 |  |

O=[N+]([O-])C/C=N/[OH2+]

| product | reaction energy (kcal/mol) | barrier (kcal/mol) | kind |
|---|---|---|---|
| N#CC[N+](=O)[O-].[OH3+] | -55.0 ± 0.5 | 16.2 ± 0.6 |  |
| O=[N+]([O-])C/C=[NH+]/O | -26.7 ± 0.5 | 17.4 ± 0.5 | [1,2] hydrogen shift |

CC(=O)C1CN1O

| product | reaction energy (kcal/mol) | barrier (kcal/mol) | kind |
|---|---|---|---|
| C/C(O)=C/CN=O | 0.1 ± 0.5 | 16.3 ± 0.5 |  |
| C/C(O)=C/C=N/O | -23.6 ± 0.5 | 44.0 ± 2.1 |  |
| C[C@@]1(O)ON2C[C@@H]21 | 11.2 ± 0.5 | 55.4 ± 0.5 |  |
| C1=NC1.CC(=O)O | -18.6 ± 0.5 | 57.4 ± 0.5 | loss of acetic acid |
| C=C(O)C1CN1O | 9.7 ± 0.5 | 68.7 ± 0.5 | [1,3] hydrogen shift |
| C/C(O)=C1/CN1O | 21.4 ± 0.5 | 70.1 ± 0.5 | [1,3] hydrogen shift |

C/N=C\CC=O.N#CCCBr

| product | reaction energy (kcal/mol) | barrier (kcal/mol) | kind |
|---|---|---|---|
| CNC(CC=O)N=C=CCBr | 3.5 ± 0.8 | 27.3 ± 0.8 | addition |
| C=NC(CC=O)/N=C/CCBr | -6.3 ± 0.8 | 40.9 ± 0.8 | addition |
| C/N=C(CCBr)\N=C\CC=O | -11.6 ± 0.8 | 72.5 ± 0.8 |  |
| C/N=C(CC=O)\N=C\CCBr | -11.7 ± 0.8 | 78.4 ± 0.8 | addition |

C=C(C)/C(CC#CC)=N\[OH2+]

| product | reaction energy (kcal/mol) | barrier (kcal/mol) | kind |
|---|---|---|---|
| CC#CCC(N=[OH+])=C(C)C | -12.4 ± 0.7 | 10.3 ± 0.7 | [1,5] hydrogen shift |

Cc1csc(N)c1

| product | reaction energy (kcal/mol) | barrier (kcal/mol) | kind |
|---|---|---|---|
| C/C(C=C=N)=C/S | 36.5 ± 0.5 | 71.0 ± 0.5 |  |
| CC1=CSC(=N)C1 | 7.8 ± 0.5 | 75.2 ± 0.5 | [1,3] hydrogen shift |
| CC(=C=CN)C=S | 44.2 ± 0.5 | 96.8 ± 0.5 |  |
| CC1=CC(=N)SC1 | 3.4 ± 0.5 | 100.4 ± 0.5 | [1,5] hydrogen shift |
| CC(C=S)C=C=N | 41.9 ± 0.5 | 106.2 ± 0.5 |  |

C=C(C)CNC(C)C

| product | reaction energy (kcal/mol) | barrier (kcal/mol) | kind |
|---|---|---|---|
| C=C(C)C.CC(C)=N | 7.0 ± 0.6 | 47.6 ± 0.6 |  |
| CC(C)NCC1CC1 | 8.8 ± 0.6 | 80.4 ± 2.1 |  |
| C.C=C(C)C/N=C\C | 16.5 ± 0.6 | 87.9 ± 2.1 | loss of methane |

NN/C=C\NCBr

| product | reaction energy (kcal/mol) | barrier (kcal/mol) | kind |
|---|---|---|---|
| C=[NH+]/C=C\NN.[Br-] | 6.8 ± 0.5 | 13.0 ± 0.5 | dissociation |
| N.N=C/C=N/CBr | -7.0 ± 0.5 | 40.0 ± 0.5 | loss of ammonia |
| CBr.N=C/C=N/N | 7.2 ± 0.5 | 62.2 ± 0.5 | loss of bromomethane |
| N/N=C/C=N/CBr.[H][H] | 23.9 ± 0.5 | 66.8 ± 0.5 | loss of hydrogen |

CC(Br)C1=CS1.N#C/C=C/Cl

| product | reaction energy (kcal/mol) | barrier (kcal/mol) | kind |
|---|---|---|---|
| CC(Br)[C-]1C2C(Cl)C(C#N)[S+]12 | -7.4 ± 0.8 | 8.0 ± 0.8 | [2+2] cycloaddition |

CN1CC1(ON)C(=O)O

| product | reaction energy (kcal/mol) | barrier (kcal/mol) | kind |
|---|---|---|---|
| C=NCC(ON)=C(O)O | 10.8 ± 0.6 | 45.6 ± 0.6 |  |